Calculated reactions (gas phase, electronic energies; ±0.02 eV)

# COC(=O)[Si](C)(C)C
1. CO[Si](C)(C)C.[C-]#[O+]; barrier 1.53 eV  (loss of carbon monoxide)